Loss of acetaldehyde, calculated (gas phase, electronic energies; products apart; closed-shell steps only)

barrier, reaction energy in kcal/mol
C=NO[C@H]1[C@H](C)[C@@H]1[C@@H](C)O>>C=NO[C@@H]1C[C@H]1C.CC=O  88.0 ± 0.8  15.7 ± 0.7
CCN(C)N(C)C(C)O>>CC=O.CCN(C)NC  40.4 ± 0.6  13.7 ± 0.6
CC(O)C[SiH2]CN>>CC=O.C[SiH2]CN  86.3 ± 0.5  12.1 ± 0.5
CCOC(C)(N)C(=S)CBr>>CC=O.C[C@]1(N)S[C@H]1CBr  51.6 ± 0.7  3.8 ± 0.7
CCOC(F)C#CCO>>CC=O.OCC=C=CF  49.8 ± 0.6  11.8 ± 0.6
C=COCCCSS>>C=CCSS.CC=O  51.5 ± 0.6  8.7 ± 0.6
CCOC(C)(N)C#CF>>CC(N)=C=CF.CC=O  39.4 ± 0.7  -10.9 ± 0.6
CCOC(C)(N)C(=S)CBr>>C/C(N)=C(/S)CBr.CC=O  33.6 ± 0.7  1.6 ± 0.7
C[C@H](O)O[C@H](O)C(C)(C)C>>CC(C)(C)C(O)O.CC=O  50.1 ± 0.4  14.3 ± 0.4
C/C=C/[C@](C)([C@H](C)N)[C@H](C)O>>C/C=C/[C@H](C)[C@H](C)N.CC=O  94.5 ± 0.8  16.6 ± 0.8
C[C@@H](N)[C@H](O)S[C@H](C)O>>CC=O.C[C@@H](N)[C@H](O)S  52.2 ± 0.6  14.8 ± 0.6
C=COC(C)(C)C=C>>C=C=C(C)C.CC=O  54.6 ± 0.3  16.6 ± 0.3